Calculated relative energies of isomers, eV (gas phase, electronic energies; best shapes found; ±0.03 eV)

C[C@H](S)[C@@]1(CO)CSCN1  0.00
C[C@H](S)[C@@]1(N)COCSC1  0.06
C[C@H](S)[C@@](C)(N)COC=S  0.23

---

C[Si](C)(C)c1cccs1  0.00
C#CCC(=S)[Si](C)(C)C  2.43
C[Si](C)(C)C1C=C=CS1  3.14

---

C#C[C@H]1SCOC[C@H]1Cl  0.00
C#CC1(Cl)CCOCS1  0.14
C=C=C(Cl)CCOC=S  0.17
C#CC(=S)CCOCCl  0.61
ClC1=CC12CCOCS2  0.81
C#C[C-]1CCOC[S+]1Cl  1.18

---

CC#C/C=C\CN=C=O  0.00
C=CC=C=C(C)N=C=O  0.00
CC#C/C=C/CN=C=O  0.03
C=CC1C(C)=C1N=C=O  0.81
C=CC(C#CC)OC#N  1.34
C=C=C1[C@H](C)[C@H]1OC#N  2.06

---

OCC1CCN=C[SiH2]1  0.00
C1C[C@H]2CO[C@@H](N1)[SiH2]2  0.07
C1CN2C[SiH2]C1CO2  1.29
OCC1CCN[C][SiH2]1  1.48
C=NCCC1C[OH+][SiH-]1  1.82

---

S/N=C/C1=CCC1  0.00
S/N=C/C1C=CC1  0.22
SN/C=C1\C=CC1  0.42
C=CC=C=CNS  0.57
SNCC1=CC=C1  2.03